Calculated reactions (gas phase, electronic energies; products apart)

reactant: COO[N:1](C(C)=[O:2])[C:3](=O)[NH2:4]
product: COO/[N:1]=C(\C)[OH:2].O=[C:3]=[NH:4]
bonds: broken N1-C3, N4-H5; formed O2-H5
barrier: 132 ± 3 kJ/mol
reaction energy: 123 ± 3 kJ/mol

reactant: COON(C(C)=O)C([NH2:1])=[O:2]
product: COON(C(C)=O)C(=[NH:1])[OH:2]
bonds: broken N1-H3; formed O2-H3
barrier: 212 ± 3 kJ/mol
reaction energy: 78 ± 3 kJ/mol

reactant: CC(=O)N(C(N)=O)[O:3][O:2][CH3:1]
product: CC(=O)N(C(N)=O)[O:3][CH2:1][OH:2]
bonds: broken C1-H4, O2-O3; formed C1-O3, O2-H4
barrier: 227 ± 9 kJ/mol
reaction energy: -235 ± 3 kJ/mol